Calculated reactions (gas phase, electronic energies; ±0.015 eV)

reactant: C[CH:4]1C(=[CH2:1])C[C:2]1(O)[OH:3]
product: C/[CH:4]=C(/C[C:2](O)=[O:3])[CH3:1]
bonds: broken C2–C4, O3–H5; formed C1–H5
barrier: 1.81 eV

reactant: CC1C(=[CH2:1])[CH2:2][C:3]1(O)[OH:4]
product: CC(C([CH3:1])=[CH2:2])[C:3](O)=[O:4]
bonds: broken C2–C3, O4–H5; formed C1–H5
barrier: 1.91 eV

reactant: C=C1C[C:1]([OH:2])([OH:3])C1C
product: C=C1C[C:1](=[O:3])C1C.[OH2:2]
bonds: broken C1–O2, O3–H4; formed O2–H4
barrier: 1.99 eV

reactant: C[CH:4]1C(=[CH2:1])C[C:2]1(O)[OH:3]
product: C/[CH:4]=C(\C[C:2](O)=[O:3])[CH3:1]
bonds: broken C2–C4, O3–H5; formed C1–H5
barrier: 2.01 eV

reactant: C=C1C[C:1](O)([OH:2])[CH:3]1C
product: C=C(C[C:1](O)=[O:2])[CH2:3]C
bonds: broken C1–C3, O2–H4; formed C3–H4
barrier: 2.97 eV

reactant: C=C1C(C)[C:2](O)([OH:3])[CH2:1]1
product: C=C1C(C)[C:2](O)=[CH:1]1.[OH2:3]
bonds: broken C1–H4, C2–O3; formed O3–H4
barrier: 3.03 eV